Calculated reactions, lowest barriers found (electronic energies, gas phase; products apart; closed-shell steps only; from a machine-learned potential)

C/C=C(/N)C(OF)=C(C)C
→ C=C(C)C(=O)/C(N)=C\C.F: activation energy 44 ± 9 kJ/mol   ΔE -302 ± 3 kJ/mol

CB1NS1
→ CSB=N: activation energy 175 ± 9 kJ/mol   ΔE -67 ± 1 kJ/mol
→ CNB=S: activation energy 181 ± 8 kJ/mol   ΔE -127 ± 1 kJ/mol
→ CB=NS: activation energy 183 ± 1 kJ/mol   ΔE 8 ± 1 kJ/mol
→ CBN=S: activation energy 210 ± 1 kJ/mol   ΔE 92 ± 8 kJ/mol
→ C=BNS: activation energy 248 ± 1 kJ/mol   ΔE 127 ± 1 kJ/mol
→ C=[B-]1[NH2+]S1: activation energy 295 ± 1 kJ/mol   ΔE 126 ± 1 kJ/mol

N=C(F)/N=C/CP
→ F.N#C/N=C/CP: activation energy 186 ± 2 kJ/mol   ΔE 38 ± 2 kJ/mol
→ N=C=NC(F)CP: activation energy 241 ± 2 kJ/mol   ΔE 7 ± 2 kJ/mol
→ N/C(F)=N/C1CP1: activation energy 279 ± 2 kJ/mol   ΔE -8 ± 2 kJ/mol

C#COC(C)C#CCNC
→ CC=C=C(C=C=O)CNC: activation energy 81 ± 3 kJ/mol   ΔE -191 ± 3 kJ/mol
→ C=C=O.C=CC#CCNC: activation energy 126 ± 3 kJ/mol   ΔE -80 ± 3 kJ/mol
→ C=[C-]/[O+]=C(/C)C#CCNC: activation energy 258 ± 3 kJ/mol   ΔE 131 ± 9 kJ/mol

CC1=CC(=O)CC1N
→ CC1=CC(=O)C=C1.N: activation energy 248 ± 2 kJ/mol   ΔE 89 ± 2 kJ/mol
→ C[C@]12CC(=O)C[C@H]1N2: activation energy 292 ± 2 kJ/mol   ΔE 58 ± 2 kJ/mol
→ CC1=CC(O)=CC1N: activation energy 321 ± 2 kJ/mol   ΔE 65 ± 2 kJ/mol
→ CC1=C=C(O)CC1N: activation energy 327 ± 2 kJ/mol   ΔE 257 ± 2 kJ/mol
→ C=C(C)C(N)C=C=O: activation energy 353 ± 2 kJ/mol   ΔE 122 ± 2 kJ/mol
→ CC1=C(N)CC(O)=C1: activation energy 377 ± 2 kJ/mol   ΔE 51 ± 2 kJ/mol
→ C=C1C=C(O)CC1N: activation energy 414 ± 2 kJ/mol   ΔE 61 ± 2 kJ/mol
→ CC(=O)/C=C(/C)C=N: activation energy 428 ± 2 kJ/mol   ΔE 61 ± 2 kJ/mol
→ C/C=C/C(=O)CC=N: activation energy 430 ± 2 kJ/mol   ΔE 75 ± 2 kJ/mol

C=C=C(C(=N)P)C(C)(N)P
→ C=C[C@]1(C(=N)P)P[C@@]1(C)N: activation energy 151 ± 9 kJ/mol   ΔE -56 ± 3 kJ/mol
→ CC#CC(=N)P.CC(N)=P: activation energy 179 ± 3 kJ/mol   ΔE 47 ± 3 kJ/mol
→ C=C=C(C#N)C(C)(N)P.P: activation energy 243 ± 3 kJ/mol   ΔE 27 ± 3 kJ/mol